Lowest calculated barriers found (gas phase, no zero-point energy; relative to separate molecules; products apart, ions in contact; closed-shell steps only)

Reactant: C=CN(C)C.CC#CC1CN1
Product: C=C=C(CCN(C)C)C1CN1
Barrier: 1.44 ± 0.03 eV
Reaction energy: -0.72 ± 0.03 eV

Reactant: C=CN(C)C.CC#CC1CN1
Product: CC(=C=C1CN1)C(C)N(C)C
Barrier: 1.94 ± 0.03 eV
Reaction energy: -0.43 ± 0.03 eV

Reactant: C=CN(C)C.CC#CC1CN1
Product: CC1=C=CNCC(N(C)C)C1
Barrier: 2.02 ± 0.04 eV
Reaction energy: -1.33 ± 0.03 eV

Reactant: C/N=C(\F)C(O)OCO
Product: F.O=COCO.[C-]#[N+]C
Barrier: 1.86 ± 0.03 eV
Reaction energy: +0.81 ± 0.03 eV

Reactant: C/N=C(\F)C(O)OCO
Product: C/N=C(\F)C(O)O.C=O
Barrier: 2.20 ± 0.03 eV
Reaction energy: +0.75 ± 0.03 eV

Reactant: C/N=C(\F)C(O)OCO
Product: C/N=C(\F)C=O.OCO
Barrier: 2.26 ± 0.03 eV
Reaction energy: +0.67 ± 0.03 eV

Reactant: C/N=C(\F)C(O)OCO
Product: CN/C(F)=C/O.O=CO
Barrier: 2.47 ± 0.03 eV
Reaction energy: +0.36 ± 0.03 eV

Reactant: C/N=C(\F)C(O)OCO
Product: CN/C(F)=C(/O)OCO
Barrier: 3.47 ± 0.03 eV
Reaction energy: +0.77 ± 0.03 eV

Reactant: BO.c1coc(C2CN2)c1
Product: OB[C@]1([C@H]2CN2)CC=CO1
Barrier: 1.20 ± 0.03 eV
Reaction energy: -0.56 ± 0.03 eV

Reactant: BO.c1coc(C2CN2)c1
Product: CNC(BO)c1ccco1
Barrier: 2.07 ± 0.03 eV
Reaction energy: -1.62 ± 0.03 eV

Reactant: CS.FC(F)C1CN1
Product: CSC(CN)C(F)F
Barrier: 2.38 ± 0.09 eV
Reaction energy: -1.48 ± 0.02 eV

Reactant: CS.FC(F)C1CN1
Product: CNC(SC)C(F)F
Barrier: 3.31 ± 0.03 eV
Reaction energy: -1.18 ± 0.02 eV

Reactant: C1=CCC=C1.[SiH3]C1CN1
Product: C1=C[C@H]([SiH2][C@@H]2CN2)CC1
Barrier: 1.29 ± 0.03 eV
Reaction energy: -1.16 ± 0.03 eV

Reactant: C1=CCC=C1.[SiH3]C1CN1
Product: [SiH3]C1CN1C1CC=CC1
Barrier: 2.11 ± 0.03 eV
Reaction energy: -0.76 ± 0.03 eV

Reactant: C1=CCC=C1.[SiH3]C1CN1
Product: [SiH3][C@]1([C@@H]2C=CCC2)CN1
Barrier: 2.19 ± 0.03 eV
Reaction energy: -0.94 ± 0.03 eV

Reactant: C1=CCC=C1.[SiH3]C1CN1
Product: [SiH3][C@]1([C@H]2C=CCC2)CN1
Barrier: 2.27 ± 0.03 eV
Reaction energy: -0.94 ± 0.03 eV

Reactant: C1=CCC=C1.[SiH3]C1CN1
Product: [SiH3][C@H]1N[C@H]1[C@H]1C=CCC1
Barrier: 2.43 ± 0.03 eV
Reaction energy: -0.92 ± 0.03 eV

Reactant: C1=CCC=C1.[SiH3]C1CN1
Product: [SiH3][C@H]1C=C[C@@H]([C@@H]2CN2)C1
Barrier: 2.43 ± 0.03 eV
Reaction energy: -0.94 ± 0.03 eV

Reactant: C1=CCC=C1.[SiH3]C1CN1
Product: [SiH3][C@H]1N[C@H]1[C@@H]1C=CCC1
Barrier: 2.47 ± 0.03 eV
Reaction energy: -0.91 ± 0.03 eV

Reactant: CCC(C)(C)C(=C=S)SC
Product: C=S.CCC(C)(C)C#CS
Barrier: 2.15 ± 0.03 eV
Reaction energy: +1.79 ± 0.03 eV

Reactant: CCC(C)(C)C(=C=S)SC
Product: CC[C@]1(C)C[C@@]1(C=S)SC
Barrier: 2.20 ± 0.09 eV
Reaction energy: +0.26 ± 0.03 eV

Reactant: CCC(C)(C)C(=C=S)SC
Product: CS[C@]12S[C@H]1CCC2(C)C
Barrier: 2.25 ± 0.03 eV
Reaction energy: -0.93 ± 0.03 eV

Reactant: CCC(C)(C)C(=C=S)SC
Product: C=C(C)CC.CSC#CS
Barrier: 2.26 ± 0.03 eV
Reaction energy: +1.80 ± 0.03 eV

Reactant: CCC(C)(C)C(=C=S)SC
Product: CC=C(C)C.CSC#CS
Barrier: 2.26 ± 0.03 eV
Reaction energy: +1.76 ± 0.03 eV

Reactant: CCC(C)(C)C(=C=S)SC
Product: C=S.CCC(C)(C)C=C=S
Barrier: 3.03 ± 0.03 eV
Reaction energy: +1.24 ± 0.03 eV

Reactant: CCC(C)(C)C(=C=S)SC
Product: CCC(C)(C)C(=S)C(C)=S
Barrier: 3.06 ± 0.09 eV
Reaction energy: -0.24 ± 0.03 eV

Reactant: CCC(C)(C)C(=C=S)SC
Product: CCC(=S)C(SC)=C(C)C
Barrier: 3.18 ± 0.03 eV
Reaction energy: -0.21 ± 0.03 eV

Reactant: CC1(B(O)O)C[OH+]1
Product: C[C+](CO)B(O)O
Barrier: 0.79 ± 0.02 eV
Reaction energy: +0.37 ± 0.02 eV

Reactant: CC1(B(O)O)C[OH+]1
Product: CC(C=[OH+])B(O)O
Barrier: 0.79 ± 0.02 eV
Reaction energy: -0.87 ± 0.02 eV

Reactant: CC1(B(O)O)C[OH+]1
Product: CC(=[OH+])CB(O)O
Barrier: 1.38 ± 0.02 eV
Reaction energy: -1.53 ± 0.02 eV

Reactant: CC1(B(O)O)C[OH+]1
Product: C.OB(O)C1=[O+]C1
Barrier: 2.82 ± 0.02 eV
Reaction energy: +1.61 ± 0.02 eV

Reactant: CC#CC1CN1.F
Product: CC#CC(F)CN
Barrier: 1.76 ± 0.02 eV
Reaction energy: -1.02 ± 0.02 eV

Reactant: CC#CC1CN1.F
Product: C/C=C(/F)C1CN1
Barrier: 2.15 ± 0.02 eV
Reaction energy: -1.06 ± 0.02 eV

Reactant: CC#CC1CN1.F
Product: C/C(F)=C\C1CN1
Barrier: 2.20 ± 0.02 eV
Reaction energy: -1.04 ± 0.02 eV

Reactant: C[C@H](CS)[C@H](C)ON
Product: CC(CS)CC=O.N
Barrier: 3.11 ± 0.09 eV
Reaction energy: -1.34 ± 0.02 eV

Reactant: C[C@H](CS)[C@H](C)ON
Product: C=C(C)C(C)ON.S
Barrier: 3.16 ± 0.03 eV
Reaction energy: +0.81 ± 0.02 eV

Reactant: C[C@H](CS)[C@H](C)ON
Product: C[C@H](CS)[C@H](C)[NH2+][O-]
Barrier: 3.26 ± 0.03 eV
Reaction energy: +0.50 ± 0.02 eV

Reactant: C[C@H](CS)[C@H](C)ON
Product: C=S.CCC(C)ON
Barrier: 3.48 ± 0.02 eV
Reaction energy: +1.14 ± 0.02 eV

Reactant: C[C@H](CS)[C@H](C)ON
Product: CC[C@H](S)[C@H](C)ON
Barrier: 4.30 ± 0.03 eV
Reaction energy: -0.04 ± 0.02 eV

Reactant: OC12COCC1=CCO2
Product: O=C1COC/C1=C/CO
Barrier: 1.90 ± 0.02 eV
Reaction energy: -0.18 ± 0.02 eV

Reactant: OC12COCC1=CCO2
Product: O.c1cc2c(o1)COC2
Barrier: 2.65 ± 0.02 eV
Reaction energy: +0.17 ± 0.02 eV

Reactant: OC12COCC1=CCO2
Product: C=CC1(O)COCC1=O
Barrier: 2.73 ± 0.02 eV
Reaction energy: -0.18 ± 0.02 eV

Reactant: OC12COCC1=CCO2
Product: C1=C2COC=C2OC1.O
Barrier: 2.89 ± 0.02 eV
Reaction energy: +0.70 ± 0.02 eV

Reactant: OC12COCC1=CCO2
Product: COCC1=CCOC1=O
Barrier: 3.04 ± 0.02 eV
Reaction energy: -0.81 ± 0.02 eV

Reactant: OC12COCC1=CCO2
Product: C1C[C@]23COC[C@@]2(O1)O3
Barrier: 3.06 ± 0.02 eV
Reaction energy: +0.42 ± 0.02 eV

Reactant: OC12COCC1=CCO2
Product: C=C1CCOC1(O)C=O
Barrier: 3.10 ± 0.09 eV
Reaction energy: -0.43 ± 0.02 eV

Reactant: OC12COCC1=CCO2
Product: COCc1ccoc1O
Barrier: 3.19 ± 0.02 eV
Reaction energy: -0.27 ± 0.02 eV

Reactant: C1CN1.Oc1ccccc1
Product: NCCOc1ccccc1
Barrier: 2.11 ± 0.03 eV
Reaction energy: -1.21 ± 0.03 eV

Reactant: C1CN1.Oc1ccccc1
Product: OC1=CC=CCC1N1CC1
Barrier: 2.90 ± 0.03 eV
Reaction energy: +0.50 ± 0.03 eV

Reactant: C1CN1.Oc1ccccc1
Product: OC1(C2CN2)C=CCC=C1
Barrier: 3.17 ± 0.03 eV
Reaction energy: +0.34 ± 0.03 eV

Reactant: C1CN1.Oc1ccccc1
Product: O[C@H]1C=CC=C[C@@H]1N1CC1
Barrier: 3.19 ± 0.03 eV
Reaction energy: +0.74 ± 0.03 eV

Reactant: C1=CCC=C1.CC(=O)OC1CN1
Product: O=C(C[C@H]1C=CCC1)O[C@H]1CN1
Barrier: 2.19 ± 0.04 eV
Reaction energy: -0.80 ± 0.04 eV

Reactant: C1=CCC=C1.CC(=O)OC1CN1
Product: CC(=O)O[C@]1([C@@H]2C=CCC2)CN1
Barrier: 2.26 ± 0.04 eV
Reaction energy: -1.03 ± 0.04 eV

Reactant: C1=CCC=C1.CC(=O)OC1CN1
Product: O=C(C[C@H]1C=CCC1)O[C@@H]1CN1
Barrier: 2.35 ± 0.04 eV
Reaction energy: -0.79 ± 0.04 eV

Reactant: C1=CCC=C1.CC(=O)OC1CN1
Product: C[C@H](OC1C=CC=C1)O[C@@H]1CN1
Barrier: 2.67 ± 0.04 eV
Reaction energy: +0.66 ± 0.04 eV